Computed reactions, easiest found (electronic energies, gas phase; reactants and products apart; machine-learned potential, ±0.5 kcal/mol)

product, reaction energy, barrier (kcal/mol)

Start: C#CC1=CCC1.Cl
C=C=C1CCC1Cl	-19.2	32.4  (addition)
C=C(Cl)C1=CCC1	-32.4	36.5  (addition)
C#CC1(Cl)CCC1	-17.7	37.8  (addition)
ClC=C=C1CCC1	-16.1	38.1  (addition)
C#C[C@H]1CC[C@@H]1Cl	-20.6	41.3  (addition)
Cl/C=C/C1=CCC1	-31.4	47.9  (addition)

Start: Cl.FC(F)(F)C1=CCC1
FC(F)(F)[C@H]1CC[C@@H]1Cl	-25.6	40.9  (addition)
FC(F)(F)C1(Cl)CCC1	-22.6	44.6  (addition)
CC/C(=C\Cl)C(F)(F)F	-25.7	72.7

Start: C1=CCC1.Cl
ClC1CCC1	-24.7	36.6  (addition)
CC/C=C\Cl	-27.5	68.5
ClC1=CCC1.[H][H]	14.6	90.5